Loss of hydrogen sulfide, calculated (electronic energies, gas phase; products apart; closed-shell steps only)

(barrier, reaction energy; kcal/mol)
O[C@@H]1CC[C@](S)(Cl)C1 | OC1C=C(Cl)CC1.S | 65 ± 2 | 18 ± 1
SC(CCl)C1=NCCC1 | Cl/C=C/C1=NCCC1.S | 68 ± 2 | 19 ± 1
CC(=O)CC(=O)OCCS | C=COC(=O)CC(C)=O.S | 80 ± 1 | 22 ± 1
O[C@@H]1CC[C@](S)(Cl)C1 | OC1CC=C(Cl)C1.S | 70 ± 2 | 18 ± 1
CC(C)[C@@H](C)C[C@@](N)(O)S | CC(C)C(C)CC(N)=O.S | 24 ± 1 | -8 ± 1
CC[C@@](NC)(OC)[C@H](O)S | CCC(C=O)(NC)OC.S | 48 ± 1 | 10 ± 1
S[C@@]12CCN[C@@H]1CC2 | C1=C2CCNC2C1.S | 81 ± 2 | 39 ± 1
OC(S)C#CS | O=CC#CS.S | 45 ± 1 | 10 ± 1
CC1=CC[C@@H](S)[C@@H]1N | CC1=CC=CC1N.S | 70 ± 1 | 20 ± 1
N[C@@]1(S)C(=O)[C@@H]2O[C@@H]21 | N=C1C(=O)[C@@H]2O[C@H]12.S | 53 ± 1 | 20 ± 1
CC#CC(C)(S)CC | C=C=C=C(C)CC.S | 66 ± 1 | 28 ± 1
C#C/C(N)=C(/NS)N(N)S | C#CC(=N)C(=N)N(N)S.S | 27 ± 2 | -1 ± 1